Hydrogen shift, calculated (gas phase, electronic energies; closed-shell steps only; from a machine-learned potential)

(barrier, reaction energy; kcal/mol)
O=C1CCNC1 | [O-]C1=CC[NH2+]C1 | 58.8 ± 0.4 | 39.6 ± 0.4
S=C1CBNC1 | S=C1C=[NH+][BH2-]C1 | 68.5 ± 0.4 | 27.6 ± 0.4
CN1CCO[C@@](C)(Cl)[C@@H]1O | C[NH+]1C[CH-]OC(C)(Cl)C1O | 80.2 ± 0.7 | 70.4 ± 0.7
N#CP1CCC(=S)C1 | N#C[P+]1=CCC([S-])C1 | 71.8 ± 0.6 | 54.2 ± 2.1
OC(=[OH+])CCc1ccccc1 | O=C(O)CCC1=C[CH+]C=CC1 | 19.6 ± 0.5 | 15.0 ± 0.5
O=C(F)C1=NNCC1 | [O-]/C(F)=C1\CC=[NH+]N1 | 100.3 ± 0.6 | 51.6 ± 0.6